Isomers by computed energy, kcal/mol (electronic energies, gas phase; best shapes found; from a machine-learned potential, ±0.6 kcal/mol)

| isomer | energy |
|---|---|
| OCC1=CCC=CP1 | 0.0 |
| O/C=C1/PC[C@@H]2C[C@H]12 | 1.7 |
| OCC1=PC[C@@H]2C[C@H]12 | 4.5 |
| OC[C@@H]1P=C[C@@H]2C[C@@H]21 | 7.1 |